Isomers by computed energy, kcal/mol (gas phase, no zero-point energy; best shapes found; machine-learned potential, ±0.6 kcal/mol)

CC(=O)[C@@]1([C@H](C)CO)CS1 < CC(=O)C(=S)CC(C)CO < CC(=O)/C(CS)=C(/C)CO < CC(=O)[C@@H](C=S)[C@H](C)CO
0.0, 2.4, 2.8, 3.5

CB/C(C)=C(\C)OC < C=C(BC)C(C)OC < C[B-]1=C(C)CC[O+]1C < CB[C@@]1(C)C[C@@H]1OC
0.0, 7.0, 9.7, 13.7